Lowest calculated barriers found (electronic energies, gas phase; reactants and products apart; closed-shell steps only)

**C=C=CN.CP(C)C**
1. CC(C=N)=P(C)(C)C; activation energy 65 ± 1 kcal/mol; ΔE = -27 ± 1 kcal/mol  (addition)
2. C/C(=C\N)CP(C)C; activation energy 73 ± 1 kcal/mol; ΔE = -39 ± 1 kcal/mol
3. C/C(=C/N)CP(C)C; activation energy 85 ± 2 kcal/mol; ΔE = -41 ± 1 kcal/mol  (addition)

---

**C=C=COC.C=CO**
1. CO/C=C(\C)CC=O; activation energy 22 ± 1 kcal/mol; ΔE = -48 ± 1 kcal/mol  (addition)
2. C=CC(CC=O)OC; activation energy 26 ± 1 kcal/mol; ΔE = -44 ± 1 kcal/mol  (addition)
3. CO/C=C/CCC=O; activation energy 26 ± 1 kcal/mol; ΔE = -47 ± 1 kcal/mol  (addition)
4. CO/C=C\CCC=O; activation energy 28 ± 1 kcal/mol; ΔE = -46 ± 1 kcal/mol  (addition)
5. C#CC(CCO)OC; activation energy 37 ± 1 kcal/mol; ΔE = -20 ± 1 kcal/mol  (addition)

---

**C=C=COC(F)(F)F.C=CO**
1. C/C(=C/OC(F)(F)F)CC=O; activation energy 22 ± 1 kcal/mol; ΔE = -51 ± 1 kcal/mol  (addition)
2. C#C[C@H](OC(F)(F)F)[C@H](C)O; activation energy 35 ± 1 kcal/mol; ΔE = -27 ± 1 kcal/mol  (addition)
3. CC(O)CC#COC(F)(F)F; activation energy 41 ± 1 kcal/mol; ΔE = -16 ± 1 kcal/mol  (addition)

---

**C=C=CSC.C=CO**
1. C=C(CC=O)CSC; activation energy 23 ± 1 kcal/mol; ΔE = -44 ± 1 kcal/mol  (addition)
2. CS/C=C(\C)CC=O; activation energy 24 ± 1 kcal/mol; ΔE = -45 ± 1 kcal/mol  (addition)
3. C=CO/C(C)=C/SC; activation energy 51 ± 1 kcal/mol; ΔE = -28 ± 1 kcal/mol  (addition)

---

**C=C=CCC(C)=O.C=CO**
1. C=C(CC=O)CCC(C)=O; activation energy 28 ± 1 kcal/mol; ΔE = -45 ± 1 kcal/mol  (addition)
2. CC(=O)C/C=C\CCC=O; activation energy 31 ± 1 kcal/mol; ΔE = -44 ± 1 kcal/mol  (addition)
3. C=CO/C(C)=C/CC(C)=O; activation energy 50 ± 1 kcal/mol; ΔE = -30 ± 1 kcal/mol  (addition)
4. C=C=CC.C=COC(C)=O; activation energy 65 ± 1 kcal/mol; ΔE = -9 ± 1 kcal/mol

---

**C=C=Cc1cccs1.C=CO**
1. C=C(CC=O)Cc1cccs1; activation energy 22 ± 1 kcal/mol; ΔE = -43 ± 1 kcal/mol  (addition)
2. C=C1C=C2SC=C[C@H]2[C@H](O)C1; activation energy 22 ± 1 kcal/mol; ΔE = -41 ± 1 kcal/mol  ([4+2] cycloaddition)
3. C#C[C@H](c1cccs1)[C@@H](C)O; activation energy 37 ± 1 kcal/mol; ΔE = -20 ± 1 kcal/mol  (addition)
4. C=C=CC1(CC=O)CC=CS1; activation energy 40 ± 1 kcal/mol; ΔE = -9 ± 1 kcal/mol  (addition)
5. C#CC(CCO)c1cccs1; activation energy 42 ± 1 kcal/mol; ΔE = -16 ± 1 kcal/mol  (addition)

---

**C=C=CC(=C)C.C=CO**
1. C=C1C=C(C)CC(O)C1; activation energy 22 ± 1 kcal/mol; ΔE = -59 ± 1 kcal/mol  ([4+2] cycloaddition)
2. C=C=CC(C)(C)CC=O; activation energy 30 ± 1 kcal/mol; ΔE = -28 ± 1 kcal/mol  (addition)
3. C=C(C)C#CCCCO; activation energy 36 ± 1 kcal/mol; ΔE = -21 ± 1 kcal/mol  (addition)
4. C=C=CC(=C)CC(C)O; activation energy 40 ± 1 kcal/mol; ΔE = -22 ± 1 kcal/mol  (addition)

---

**C=C=CC1CCC1.C=CO**
1. C=C(CC=O)CC1CCC1; activation energy 28 ± 1 kcal/mol; ΔE = -43 ± 1 kcal/mol  (addition)
2. C#C[C@H](C1CCC1)[C@H](C)O; activation energy 37 ± 1 kcal/mol; ΔE = -24 ± 1 kcal/mol  (addition)

---

**C=C=CC(N)=O.O**
1. C=C=CC(N)(O)O; activation energy 43 ± 1 kcal/mol; ΔE = 7 ± 1 kcal/mol  (addition)
2. C=C(O)CC(N)=O; activation energy 51 ± 1 kcal/mol; ΔE = -30 ± 1 kcal/mol  (addition)
3. C/C(O)=C/C(N)=O; activation energy 54 ± 1 kcal/mol; ΔE = -42 ± 1 kcal/mol  (addition)
4. C/C(O)=C\C(N)=O; activation energy 56 ± 1 kcal/mol; ΔE = -32 ± 1 kcal/mol  (addition)

---

**C=C=CC(=O)O.O**
1. C=C(O)C=C(O)O; activation energy 22 ± 1 kcal/mol; ΔE = -12 ± 1 kcal/mol  (addition)
2. O=C(O)/C=C\CO; activation energy 51 ± 1 kcal/mol; ΔE = -23 ± 1 kcal/mol  (addition)

---

**C=C=Cc1cccs1.O**
1. C=C(O)Cc1cccs1; activation energy 54 ± 1 kcal/mol; ΔE = -27 ± 1 kcal/mol  (addition)
2. OC/C=C/c1cccs1; activation energy 56 ± 1 kcal/mol; ΔE = -23 ± 1 kcal/mol  (addition)
3. OC/C=C\c1cccs1; activation energy 57 ± 1 kcal/mol; ΔE = -21 ± 1 kcal/mol  (addition)
4. C=C=CC1=CC(O)CS1; activation energy 63 ± 1 kcal/mol; ΔE = 5 ± 1 kcal/mol  (addition)
5. C=C=CC1(O)C=CCS1; activation energy 69 ± 1 kcal/mol; ΔE = 10 ± 1 kcal/mol  (addition)
6. C=C=C[C@H]1SC=C[C@@H]1O; activation energy 69 ± 1 kcal/mol; ΔE = 10 ± 1 kcal/mol  (addition)
7. C=C=C[C@H]1C=C[C@H](O)S1; activation energy 73 ± 1 kcal/mol; ΔE = 10 ± 1 kcal/mol  (addition)

---

**C=C=C[N+](=O)[O-].O**
1. C#C/C=[N+](/[O-])O.O; activation energy 31 ± 1 kcal/mol; ΔE = 10 ± 1 kcal/mol
2. C=C=C[N+]([O-])(O)O; activation energy 54 ± 1 kcal/mol; ΔE = 40 ± 1 kcal/mol  (addition)
3. C=C=CO.O=NO; activation energy 58 ± 1 kcal/mol; ΔE = 3 ± 1 kcal/mol